Isomers by computed energy, kcal/mol (gas phase, electronic energies; best shapes found; machine-learned potential, ±0.6 kcal/mol)

| isomer | energy |
|---|---|
| C1=CC2=NOCC2C1 | 0.0 |
| CC1=C(N=O)C=CC1 | 12.9 |
| C1=CC2CONC2=C1 | 16.5 |
| C=C1CC=CC1N=O | 23.6 |
| C1=CCC2CONC=12 | 62.0 |